Calculated barriers (gas phase, electronic energies; closed-shell steps only; machine-learned potential, ±0.7 kcal/mol)

product, barrier (kcal/mol)

From CO[C@H](C(C)C)[C@@H](C)Cl
C/C=C(/OC)C(C)C.Cl	56.8  (loss of hydrogen chloride)
C=CC(OC)C(C)C.Cl	57.4  (loss of hydrogen chloride)
CC(C)=CC(C)Cl.CO	71.6  (loss of methanol)
C.CC(C)C(C)(Cl)C=O	92.2  (loss of methane)

---

From CO/N=C(\C)[C@H](Cl)[C@H](N)OC
COC=N.CON/C(C)=C/Cl	49.9
CO.CO/N=C(C)/C(Cl)=C\N	59.5  (loss of methanol)
CO.CO/N=C(\C)C(Cl)C=N	61.7  (loss of methanol)
CON[C@@]1(C)N[C@H](OC)[C@H]1Cl	68.5